Calculated relative energies of isomers, eV (gas phase, no zero-point energy; best shapes found)

CC(=O)C(S)=C=N < C/C(O)=C1\NC1=S < CC(=O)C1=C(S)N1
0.00, 1.36 ± 0.02, 2.08 ± 0.02

Cc1ncc(C=O)n1C < Cc1nc(C=O)cn1C < Cn1[c-][n+](C)cc1C=O < C/N=C1\C(C=O)=CN1C < CN1[C]C(C=O)N(C)[C]1 < C/N=C/C1(C=O)[C]N1C
0.00, 0.06 ± 0.03, 1.56 ± 0.03, 2.48 ± 0.03, 3.84 ± 0.03, 3.97 ± 0.03

O=CN/C=C/S < O/C=N/C=C/S < O/C=N/CC=S
0.00, 0.42 ± 0.02, 0.57 ± 0.02

C/C(C#CC(=O)O)=C\Cl < C/C(C#CC=O)=C(/O)Cl < CC1=C(C=C=O)OC1Cl < CC(=C=C=C=O)C(O)Cl
0.00, 0.74 ± 0.03, 0.80 ± 0.03, 1.08 ± 0.03

CC(C)=C1CCC1=O < C=CC(=C=O)C(C)C < CC(C)=C1CC=C1O < CC(C)[C@@]12C[C@@H]1C2=O < CC(C)C1=C(C=O)C1 < CC(C)C12CC1=C2O
0.00, 0.23 ± 0.01, 0.71 ± 0.01, 1.16 ± 0.01, 1.53 ± 0.01, 2.72 ± 0.01

CC(=N)CN(C)N < C=C(N)CN(C)N < C/C(N)=C\N(C)N
0.00, 0.06 ± 0.02, 0.15 ± 0.02